Calculated reactions, lowest barriers found (electronic energies, gas phase; products apart; ±0.6 kcal/mol)

# C=C1N(C)CN1CC
- C=C.CC1=NCN1C: activation energy 54.7 kcal/mol, energy change 14.8 kcal/mol
- C=C.C=C1NCN1C: activation energy 77.9 kcal/mol, energy change 23.5 kcal/mol
- C#CN(CC)CNC: activation energy 85.1 kcal/mol, energy change 16.8 kcal/mol